Calculated reactions, lowest barriers found (gas phase, electronic energies; products apart; closed-shell steps only)

C/C=C/C(C)=C1\C(=O)C1N

| product | barrier (eV) | reaction energy (eV) |
|---|---|---|
| C/C=C/C(C)=C=C([O-])C=[NH2+] | 0.56 ± 0.03 | +0.22 ± 0.03 |
| CC1=CC(C)C(=O)/C1=C/N | 0.65 ± 0.09 | -2.57 ± 0.03 |
| CC1=C[C@H](C)OC2=C1[C@H]2N | 0.97 ± 0.03 | +0.54 ± 0.03 |

* * *

[SiH3]C1=C=CCCC1Cl

| product | barrier (eV) | reaction energy (eV) |
|---|---|---|
| C=CC#C[SiH3].C=CCl | 1.88 ± 0.03 | +0.47 ± 0.02 |
| Cl.[SiH3]C1=C=CCC=C1 | 2.27 ± 0.02 | +1.34 ± 0.02 |
| [SiH3]C#CCC/C=C/Cl | 2.35 ± 0.03 | -0.57 ± 0.02 |

* * *

C/C=C(\N)N(C)C(C)CCBr

| product | barrier (eV) | reaction energy (eV) |
|---|---|---|
| Br.C=CC(C)N(C)/C(N)=C/C | 2.66 ± 0.04 | +0.92 ± 0.04 |
| CC(CCBr)/N=C(\N)C(C)C | 3.49 ± 0.03 | -0.81 ± 0.03 |

* * *

CCc1cc(O)c(C)[pH]1

| product | barrier (eV) | reaction energy (eV) |
|---|---|---|
| CCC1C=C(O)C(C)=P1 | 0.91 ± 0.03 | -0.02 ± 0.03 |
| CCC1=PC(C)C(O)=C1 | 1.03 ± 0.03 | -0.04 ± 0.03 |
| CC1PC2(C=C1O)CC2 | 3.28 ± 0.03 | +0.65 ± 0.03 |
| C=C1PC(CC)C=C1O | 3.49 ± 0.03 | +0.26 ± 0.03 |
| CCC1=[PH]=C(C)C(=O)C1 | 3.65 ± 0.03 | +1.61 ± 0.03 |

* * *

CP12=NC1C2O

| product | barrier (eV) | reaction energy (eV) |
|---|---|---|
| C/P=N/C=C/O | 0.67 ± 0.02 | -0.08 ± 0.02 |
| C/P=N\C=C\O | 1.08 ± 0.02 | -0.04 ± 0.02 |
| C/P=N/C=C\O | 2.00 ± 0.09 | -0.29 ± 0.02 |
| CP1N[C@H]2O[C@H]21 | 3.16 ± 0.02 | +0.51 ± 0.02 |

* * *

C[C@H]1CC[C@@H](C)[C@@]1(O)S

| product | barrier (eV) | reaction energy (eV) |
|---|---|---|
| C[C@H]1CC[C@@H](C)C1=S.O | 1.79 ± 0.03 | +0.41 ± 0.03 |
| C[C@H]1CC[C@@H](C)C1=O.S | 1.90 ± 0.03 | +0.32 ± 0.03 |
| CCCCC(C)C(O)=S | 2.88 ± 0.03 | +0.08 ± 0.03 |
| CCCCC(C)C(=O)S | 3.60 ± 0.03 | -0.01 ± 0.03 |

* * *

C/N=C1/C(=N\C)N1C

| product | barrier (eV) | reaction energy (eV) |
|---|---|---|
| C/N=C(\C#[N+]C)[N-]C | 0.67 ± 0.03 | +0.50 ± 0.02 |
| C/N=C(/C#[N+]C)[N-]C | 0.93 ± 0.02 | +0.50 ± 0.03 |

* * *

C=C(OOC)C(C)O

| product | barrier (eV) | reaction energy (eV) |
|---|---|---|
| C=O.CC(=O)C(C)O | 0.60 ± 0.02 | -2.62 ± 0.01 |